Calculated reaction path (electronic energies, gas phase; from a machine-learned potential, ±2 kJ/mol)

C[C@@H]1SCO[C@@H]1N → CC(C=N)SCO

Start (Å)
C 1.393 0.795 1.235
C 0.327 0.740 0.161
S -1.353 0.811 0.843
C -1.962 0.253 -0.774
O -0.947 -0.513 -1.400
C 0.283 -0.544 -0.665
N 0.445 -1.709 0.151
H 1.288 -0.029 1.934
H 2.380 0.725 0.777
H 1.336 1.735 1.780
H 0.442 1.578 -0.528
H -2.856 -0.352 -0.627
H -2.196 1.113 -1.401
H 1.068 -0.542 -1.420
H 0.374 -2.540 -0.421
H -0.291 -1.747 0.845

Saddle point (Å), 233 kJ/mol above the start
C 1.361 0.953 1.313
C 0.384 0.702 0.167
S -1.311 0.555 0.808
C -1.954 -0.037 -0.819
O -1.057 -0.893 -1.427
C 0.677 -0.591 -0.542
N 0.547 -1.793 0.028
H 1.331 0.135 2.029
H 2.377 1.040 0.931
H 1.104 1.876 1.827
H 0.424 1.521 -0.551
H -2.915 -0.510 -0.609
H -2.110 0.841 -1.447
H 1.212 -0.542 -1.484
H -0.487 -1.811 -0.694
H 0.146 -1.671 0.958

Product (Å), 50 kJ/mol from the start
C 1.342 1.230 1.145
C 0.503 0.412 0.163
S -1.132 0.092 0.872
C -2.107 0.062 -0.652
O -1.667 -0.858 -1.613
C 1.257 -0.851 -0.202
N 0.998 -2.047 0.125
H 1.436 0.701 2.092
H 2.343 1.383 0.743
H 0.886 2.199 1.330
H 0.346 0.989 -0.751
H -3.132 -0.126 -0.324
H -2.059 1.039 -1.125
H 2.160 -0.668 -0.788
H -1.579 -1.721 -1.200
H 0.135 -2.063 0.675

Changing bonds at start, saddle and product (Å; atoms numbered as listed): O5–C6 1.43, 1.97, 3.25; N7–H15 1.01, 1.26, 2.92; O5–H15 2.61, 1.31, 0.96